Calculated reactions (gas phase, no zero-point energy; relative to separate molecules; closed-shell steps only; from a machine-learned potential)

product, barrier (kJ/mol)

CNO[C@H]1C[C@@]1(C)S
CNOC(C)C(C)=S	241 ± 9

C=C1O[SiH2]1.CCCC(=O)F
C=C1O[SiH2]OC1(F)CCC	52 ± 3
C=C1O[SiH]1F.CCCC=O	71 ± 3
CC/C=C(\F)OC1(C)O[SiH2]1	165 ± 3
CCCC(=O)C1(CF)O[SiH2]1	218 ± 3
CCCC(O)(F)CC1=[SiH]O1	233 ± 3

B1CC1C1CC1.Cc1cc(=N)cns1
CC1=CC(=[NH2+])C2N(S1)[B-]21CC1C1CC1	159 ± 4